Computed reactions, easiest found (gas phase, no zero-point energy; reactants and products apart; machine-learned potential)

**COC(C)/C(O)=C(/C)F**

| product | reaction energy (kcal/mol) | barrier (kcal/mol) |
|---|---|---|
| C/C=C(\O)C(C)F.C=O | +10.2 ± 0.6 | 52.2 ± 0.7 |
| CO[C@@H](C)C(=O)[C@@H](C)F | -6.8 ± 0.6 | 68.2 ± 0.6 |
| C/C=C(/O)C(C)(F)OC | -5.7 ± 0.6 | 70.2 ± 0.6 |
| C=C(F)C(=O)C(C)OC.[H][H] | +29.7 ± 0.6 | 70.5 ± 0.6 |
| C=C=C(O)C(C)OC.F | +30.5 ± 0.6 | 83.2 ± 0.6 |
| C=C(F)/C(O)=C\C.CO | +20.1 ± 0.6 | 84.1 ± 0.6 |
| COC(C)=C=C(C)F.O | +24.4 ± 0.6 | 92.5 ± 0.6 |
| CC(F)=C=O.CCOC | +34.9 ± 0.6 | 97.8 ± 0.6 |

**C/C(Cl)=N/CN.SC1CNSC1**

| product | reaction energy (kcal/mol) | barrier (kcal/mol) |
|---|---|---|
| C[C@@](Cl)(NCN)S[C@@H]1CNSC1 | -11.2 ± 0.8 | 26.7 ± 0.8 |

**C#CC(N)(C(=O)Br)P1CC1**

| product | reaction energy (kcal/mol) | barrier (kcal/mol) |
|---|---|---|
| C1=PC1.C=C=C(N)C(=O)Br | +30.6 ± 0.7 | 48.9 ± 0.7 |
| C#C/C(N)=C(\O)Br.C1=PC1 | +49.6 ± 0.7 | 52.7 ± 0.7 |
| C#C/C(N)=C(/O)Br.C1=PC1 | +49.7 ± 0.7 | 53.1 ± 0.7 |
| NC(=C=CC(=O)Br)P1CC1 | -10.7 ± 0.7 | 68.7 ± 0.7 |

**FC1([SiH3])C=C[C]N1**

| product | reaction energy (kcal/mol) | barrier (kcal/mol) |
|---|---|---|
| N=C=C/C=C(/F)[SiH3] | -16.4 ± 0.5 | 24.6 ± 0.5 |

**C#CCl.C=NBC(=C)N**

| product | reaction energy (kcal/mol) | barrier (kcal/mol) |
|---|---|---|
| C=NB(C(=C)N)C(=C)Cl | -57.0 ± 0.6 | 21.4 ± 0.6 |
| C=NBC(=N)C/C=C/Cl | -46.1 ± 0.6 | 23.4 ± 0.7 |
| C=C(N)B=NCC(=C)Cl | -53.6 ± 0.6 | 24.8 ± 0.6 |
| [CH-]=C(Cl)[NH2+]C(=C)BN=C | +19.6 ± 0.6 | 29.5 ± 0.6 |

**C=C1NC1S**

| product | reaction energy (kcal/mol) | barrier (kcal/mol) |
|---|---|---|
| C=C(N)C=S | -33.8 ± 0.3 | 34.0 ± 0.4 |
| CC(=N)C=S | -32.2 ± 0.4 | 36.0 ± 2.0 |
| C=CNC=S | -36.3 ± 0.3 | 59.5 ± 0.3 |
| C=C1C=N1.S | +26.2 ± 0.3 | 61.6 ± 0.3 |
| C=C/N=C/S | -26.2 ± 0.3 | 68.4 ± 0.4 |